Computed reactions, easiest found (gas phase, no zero-point energy; products apart; ±0.5 kcal/mol)

Start: CSC(C)(O)C/C=C\F

| product | barrier (kcal/mol) | reaction energy (kcal/mol) |
|---|---|---|
| CC(=O)C/C=C\F.CS | 47.9 | 11.9 |
| C/C=C\F.CSC(C)=O | 83.5 | 3.3 |
| C.CSC(=O)C/C=C\F | 86.8 | 2.4 |

Start: NC(=C=CO)C[SiH3]

| product | barrier (kcal/mol) | reaction energy (kcal/mol) |
|---|---|---|
| [NH3+]C(=C=C[O-])C[SiH3] | 36.9 | 34.0 |
| N/C(=C\C=O)C[SiH3] | 40.1 | -35.6 |
| N=C(/C=C/O)C[SiH3] | 40.5 | -20.5 |
| C#CC(=C)N.O[SiH3] | 45.2 | -6.3 |
| C#CC(=N)C[SiH3].O | 45.5 | 10.8 |
| C#C/C(N)=C/[SiH3].O | 59.9 | 11.2 |
| C[SiH3].NC#CC=O | 76.9 | 16.6 |
| C[SiH3].N=C=C=CO | 98.1 | 22.1 |